Lowest calculated barriers found (gas phase, electronic energies; products apart; closed-shell steps only; ±3 kJ/mol)

reaction, barrier, reaction energy (kJ/mol)
C=C(C(C)C)[C@@H](C)[C@@H](C)CF>>C=C(C)C(C)C(=C)C(C)C.F,259,42